Calculated relative energies of isomers, kcal/mol (gas phase, electronic energies; best shapes found; from a machine-learned potential, ±0.7 kcal/mol)

| isomer | energy |
|---|---|
| C/C=C\C/[SiH]=C(/C)C(N)=O | 0.0 |
| C[C@@H]1OC(=N)[C@H](C)[Si@@H]2C[C@H]12 | 3.9 |
| CC1=C(N)O[C@@H](C)[C@H]2C[Si@@H]12 | 4.7 |
| CC1=CC[SiH]=C(C)C(N)O1 | 19.9 |
| C=C1[SiH-][C@@H](C)C(=[NH2+])O[C@H]1C | 21.4 |
| CC1=[SiH]C=C[C@H](C)O[C@H]1N | 23.1 |